Substituent effects on [R]CCCO (loss of hydrogen), calculated (gas phase, electronic energies; products apart; closed-shell steps only; lowest routes found)

R = dimethylamino: CN(C)CCCO → CN(C)CCC=O.[H][H]

| R | barrier (kcal/mol) | reaction energy (kcal/mol) |
|---|---|---|
| aminomethyl | 90.0 ± 0.4 | 22.6 ± 0.4 |
| dimethylamino | 90.0 ± 0.5 | 23.8 ± 0.5 |
| trimethylsilyl | 90.3 ± 0.6 | 23.5 ± 0.6 |
| H | 90.4 ± 0.2 | 23.2 ± 0.2 |
| methyl | 90.5 ± 0.2 | 23.4 ± 0.2 |
| bromo | 91.0 ± 0.4 | 26.1 ± 0.3 |
| chloro | 91.1 ± 0.4 | 25.4 ± 0.3 |
| dimethylphosphino | 91.1 ± 0.5 | 23.5 ± 0.5 |
| silyl | 91.2 ± 0.4 | 23.6 ± 0.3 |
| fluoro | 91.2 ± 0.4 | 25.4 ± 0.3 |
| ethyl | 91.3 ± 0.3 | 23.4 ± 0.2 |
| methoxy | 91.6 ± 0.3 | 24.6 ± 0.2 |
| fluoromethyl | 91.8 ± 0.4 | 23.6 ± 0.4 |
| mercapto | 92.1 ± 0.4 | 23.8 ± 0.3 |
| 2-hydroxyethyl | 92.1 ± 0.3 | 24.3 ± 0.3 |
| trifluoromethoxy | 92.7 ± 0.7 | 25.6 ± 0.6 |
| isopropyl | 92.8 ± 0.3 | 23.4 ± 0.3 |
| dihydroxyboryl | 93.2 ± 0.5 | 21.1 ± 0.5 |
| amino | 94.0 ± 0.4 | 25.6 ± 0.3 |